Calculated reactions (electronic energies, gas phase; closed-shell steps only; machine-learned potential)

Reactions of C#CCCC(=O)/C=C(/C)[O-]

| product | barrier (kJ/mol) |
|---|---|
| CC(=O)C1C=[C-]CCC1=O | 120 ± 2 |

Reactions of CCC(C)(CSCO)OC

| product | barrier (kJ/mol) |
|---|---|
| C=O.CCC(C)(CS)OC | 233 ± 3 |
| C/C=C(/C)CSCO.CO | 281 ± 3 |
| CC/C(C)=C\SCO.CO | 283 ± 3 |
| C=S.CCC(C)(CO)OC | 323 ± 3 |
| C=O.CCC(C)CSCO | 374 ± 9 |
| C=C(CC)OC.CSCO | 451 ± 3 |

Reactions of COC(N)(C(=O)Cl)N(C)C

| product | barrier (kJ/mol) |
|---|---|
| CN(C)C(=N)C(=O)Cl.CO | 200 ± 3 |
| C=O.CN(C)/C(N)=C(/O)Cl | 237 ± 3 |
| C=NC.CO/C(N)=C(\O)Cl | 249 ± 3 |

Reactions of CO/C=C(\OC)P(O)O

| product | barrier (kJ/mol) |
|---|---|
| COC/C(OC)=[P+](\[O-])O | 185 ± 3 |
| CO/C=C\OC.O=PO | 228 ± 3 |
| C=[O+][CH-]C(OC)P(O)O | 289 ± 3 |
| CO/C=C(\O)P(O)OC | 335 ± 3 |

Reactions of BC#CC1(F)CCCC1=O

| product | barrier (kJ/mol) |
|---|---|
| BC#CC1=CCCC1=O.F | 239 ± 3 |
| BC=C=C(F)CCC=C=O | 295 ± 3 |
| [BH2-]=C=C=C(F)CCCC#[O+] | 305 ± 9 |
| B=C=C=C(F)CCCC=O | 317 ± 3 |

Reactions of CCN(/C=C/OC)C(C)C

| product | barrier (kJ/mol) |
|---|---|
| C=C.COC/C=N/C(C)C | 252 ± 3 |